Loss of methylamine: 12 computed examples (gas phase, no zero-point energy; products apart; closed-shell steps only)

(barrier, reaction energy; kcal/mol)
- CN(CN)C(C)(C)C → C=NC(C)(C)C.CN: 74.7 ± 2.1, 14.3 ± 0.6
- C=C(C)OC(C)(C)NC → C=C(C)OC(=C)C.CN: 72.2 ± 0.6, 22.5 ± 0.6
- CCC(C)(CNC)NC → CC/C(C)=C\NC.CN: 72.7 ± 0.6, 15.0 ± 0.6
- CC(S)(CN)ON → CC(=S)ON.CN: 73.3 ± 0.5, 12.0 ± 0.5
- CCCN/C=N/NC → CCCNC#N.CN: 81.8 ± 0.6, -7.8 ± 0.6
- CNNC(C)[SiH3] → CC(=N)[SiH3].CN: 63.4 ± 0.4, -7.9 ± 0.4
- CNSC(NC)OC → CN.CNC(=S)OC: 59.0 ± 0.6, -16.0 ± 0.6
- CNC1([SiH3])OCC=C1F → CN.Fc1ccoc1[SiH3]: 62.1 ± 0.7, 2.0 ± 0.6
- C/C=C(/C)N(CC)NC → C/C=C(C)\N=C\C.CN: 55.5 ± 2.1, -11.1 ± 0.6
- CNN[C@H]1C=C[C@@H]1C → CC1C=CC1=N.CN: 66.9 ± 2.1, -11.4 ± 0.6
- CCC(O)C(=N)NC → CCC(O)C#N.CN: 62.9 ± 0.6, 17.7 ± 0.6
- NC/N=C(\N)CN → CN.N=C=NCN: 98.9 ± 0.5, 25.5 ± 0.5